Easiest reactions found, calculated (gas phase, electronic energies; relative to separate molecules; products apart, ions in contact; closed-shell steps only)

# O=NSN1CC1=S

| product | barrier (kcal/mol) | reaction energy (kcal/mol) |
|---|---|---|
| C=C(N=S)SN=O | 22 ± 1 | -2 ± 2 |
| O=NSSC1=NC1 | 22 ± 1 | -12 ± 1 |
| O=[N+]([S-])CN=C=S | 28 ± 1 | -39 ± 1 |
| S=C=NCON=S | 31 ± 1 | -32 ± 1 |
| C=NC#[S+].O=N[S-] | 31 ± 1 | 4 ± 2 |
| O=NCC(=S)N=S | 33 ± 1 | 3 ± 2 |

* * *

# C1=C(Oc2ccccc2)CC1.C1=CCC=C1

| product | barrier (kcal/mol) | reaction energy (kcal/mol) |
|---|---|---|
| C1=C[C@H]2C[C@@H]1[C@@H]1CC[C@]21Oc1ccccc1 | 20 ± 1 | -33 ± 1 |

* * *

# C=C/C(=C/C1=CCN1)CO

| product | barrier (kcal/mol) | reaction energy (kcal/mol) |
|---|---|---|
| C=CC(=N)/C=C(/C=C)CO | 35 ± 1 | -17 ± 1 |
| C=CC1=C[C@@H]2NC[C@H]2OC1 | 85 ± 1 | 5 ± 1 |

* * *

# COc1ccc(C2=CCC2)cc1.Cl

| product | barrier (kcal/mol) | reaction energy (kcal/mol) |
|---|---|---|
| COc1ccc(C2(Cl)CCC2)cc1 | 25 ± 1 | -18 ± 1 |
| COc1ccc([C@@H]2CC[C@H]2Cl)cc1 | 39 ± 1 | -20 ± 1 |
| COC1=CC=C(C2=CCC2)C(Cl)C1 | 42 ± 1 | 9 ± 1 |
| COC1=CCC(Cl)(C2=CCC2)C=C1 | 45 ± 1 | 17 ± 1 |
| COC1=CC/C(=C2\CCC2Cl)C=C1 | 48 ± 1 | 10 ± 1 |

* * *

# CO[C@@H]1S[C@@H](C)/C(=C/O)[C@H]1C

| product | barrier (kcal/mol) | reaction energy (kcal/mol) |
|---|---|---|
| C.CO[C@H]1C=C(C=O)[C@H](C)S1 | 66 ± 1 | 9 ± 1 |
| CC1=CSC(C)/C1=C/O.CO | 69 ± 1 | 13 ± 1 |
| CO[C@@H]1S[C@@H](C)[C@@H](C=O)[C@H]1C | 72 ± 1 | -6 ± 1 |
| C=C/C(=C/O)[C@@H](C)[C@@H](S)OC | 72 ± 1 | 16 ± 1 |

* * *

# C=CC(F)(NCO)OC

| product | barrier (kcal/mol) | reaction energy (kcal/mol) |
|---|---|---|
| C=C/C(=N/CO)OC.F | 37 ± 1 | 13 ± 1 |
| C=CC(N)(F)OC.C=O | 49 ± 1 | 16 ± 1 |
| CO[C@@]1(F)NCO[C@@H]1C | 58 ± 1 | -13 ± 1 |
| C=CC(F)(N=C)OC.O | 61 ± 1 | 15 ± 1 |
| COC1(F)CCOCN1 | 71 ± 1 | -15 ± 1 |
| CO[C@@]1(F)[C@H](C)N1CO | 82 ± 1 | 15 ± 1 |

* * *

# OSC1CCNN1O

| product | barrier (kcal/mol) | reaction energy (kcal/mol) |
|---|---|---|
| O.OSC1CCN=N1 | 33 ± 1 | -23 ± 1 |
| O.OSC1=NNCC1 | 37 ± 1 | -26 ± 1 |
| NCCC(N=O)SO | 40 ± 1 | 4 ± 1 |
| OSN1NCCC1O | 48 ± 1 | -28 ± 1 |

* * *

# C/C=C(CCl)/C(P)=C/N

| product | barrier (kcal/mol) | reaction energy (kcal/mol) |
|---|---|---|
| C/C=C(\CCl)C(P)C=N | 46 ± 1 | 6 ± 1 |
| C=CC(=C)/C(P)=C/N.Cl | 46 ± 1 | 17 ± 1 |
| CCC1(CCl)P/C1=C\N | 59 ± 2 | 5 ± 1 |

* * *

# O=NC1=C(F)C(O)OC1

| product | barrier (kcal/mol) | reaction energy (kcal/mol) |
|---|---|---|
| O=C/C(F)=C(\CO)N=O | 50 ± 2 | 6 ± 2 |
| C=C(N=O)C(O)(F)C=O | 55 ± 2 | -6 ± 2 |
| O=N[C@@H]1CO[C@H]2O[C@]21F | 72 ± 2 | 10 ± 2 |
| O/N=C1\COC(O)=C1F | 81 ± 2 | -20 ± 2 |

* * *

# COCc1ncccc1C1CCC1

| product | barrier (kcal/mol) | reaction energy (kcal/mol) |
|---|---|---|
| C=C1N=CC=CC1C1CCC1.C=O | 69 ± 1 | 39 ± 1 |
| CCC/C=c1\cccn\c1=C\OC | 73 ± 1 | 13 ± 1 |
| C=CC(C)c1cccnc1COC | 80 ± 2 | -4 ± 1 |
| C=C(CC)c1cccnc1COC | 81 ± 2 | -5 ± 1 |

* * *

# COC(=O)C/N=C(/[O-])O

| product | barrier (kcal/mol) | reaction energy (kcal/mol) |
|---|---|---|
| COC([O-])(O)CN=C=O | 25 ± 1 | 14 ± 1 |

* * *

# C1=C(c2ccccc2)CC1.[SiH4]

| product | barrier (kcal/mol) | reaction energy (kcal/mol) |
|---|---|---|
| [SiH3]C1C=CC=CC1=C1CCC1 | 41 ± 1 | -1 ± 1 |
| [SiH3]C1C=CCC=C1C1=CCC1 | 47 ± 1 | 3 ± 1 |
| [SiH3][C@@H]1CC[C@H]1c1ccccc1 | 49 ± 1 | -28 ± 1 |
| [SiH3]C1(c2ccccc2)CCC1 | 54 ± 1 | -29 ± 1 |
| [SiH3]C1CC/C1=C1/C=CC=CC1 | 65 ± 1 | 0 ± 1 |